Loss of water, calculated (gas phase, electronic energies; products apart, ions in contact; closed-shell steps only; from a machine-learned potential)

(barrier, reaction energy; eV)
- C/C(N)=C(/C)PCO → C=P/C(C)=C(\C)N.O: 2.45 ± 0.02, 0.27 ± 0.02
- CC(=O)[C@]1([C@@H](C)CO)CS1 → C=C(C)C1(C(C)=O)CS1.O: 3.04 ± 0.03, 0.45 ± 0.03
- OCN(O)C1=CC/C1=C\Cl → O.O/C=N\C1=CC/C1=C\Cl: 2.80 ± 0.03, -1.43 ± 0.03
- C/C=C/NC(F)C(C)(O)O → C/C=C/NC(F)C(C)=O.O: 1.96 ± 0.03, 0.55 ± 0.03
- CC(C)C([SiH3])NO → CC(C)C(=N)[SiH3].O: 2.40 ± 0.02, -1.16 ± 0.02
- C=C(C)OCC(C)(O)S → C=C(C)O/C=C(\C)S.O: 3.38 ± 0.03, 0.64 ± 0.03
- CC(C)C(=O)C1CN1O → CC(C)C(=O)C1C=N1.O: 3.12 ± 0.03, -0.53 ± 0.03
- C=C(O)N(C)C → C#CN(C)C.O: 3.35 ± 0.02, 1.59 ± 0.02
- C=C(CCN)C(C)(N)O → C=C(N)C(=C)CCN.O: 2.31 ± 0.03, 0.55 ± 0.03
- OC(O)=C1CCCC1 → O.O=C=C1CCCC1: 2.10 ± 0.02, 0.57 ± 0.01
- CC1(OC/N=C(/N)O)CCC1 → CC1(OCN=C=N)CCC1.O: 2.94 ± 0.03, 1.14 ± 0.03
- C/C(O)=[O+]/CCC#N → CC1=[N+]=C=CCO1.O: 3.48 ± 0.03, 2.39 ± 0.03